Computed reactions and their energies (gas phase, no zero-point energy; relative to separate molecules; closed-shell steps only; ±0.5 kcal/mol)

reactant: C/C(Br)=C/CO.C/C=C/C=S
product: C=C(Br)C(CO)SC/C=C/C
reaction energy: -14 kcal/mol

reactant: C/C(Br)=C/CO.C/C=C/C=S
product: CC[C@H](C=S)[C@@](C)(Br)/C=C/O
reaction energy: -20 kcal/mol

reactant: C/C(Br)=C/CO.C/C=C/C=S
product: C=C[C@H](C=S)[C@@](C)(Br)CCO
reaction energy: -14 kcal/mol

reactant: C/C(Br)=C/CO.C/C=C/C=S
product: CC(/C=C\S)C/C(Br)=C/CO
reaction energy: -16 kcal/mol

---

reactant: CC1=CCCN=C1
product: C=C/C(C)=C\N=C
reaction energy: 18 kcal/mol

reactant: CC1=CCCN=C1
product: CC1=CN=CCC1
reaction energy: -1 kcal/mol

reactant: CC1=CCCN=C1
product: CC1=CNCC=C1
reaction energy: 3 kcal/mol

reactant: CC1=CCCN=C1
product: CC1=CCC=[NH+][CH-]1
reaction energy: 24 kcal/mol

reactant: CC1=CCCN=C1
product: CC1=CN2CC2C1
reaction energy: 20 kcal/mol

reactant: CC1=CCCN=C1
product: C[C@H]1[C@@H]2CC=N[C@H]12
reaction energy: 10 kcal/mol

---

reactant: C=CC1(C)CCOS1
product: C=CC(=C)CCOS
reaction energy: 17 kcal/mol

reactant: C=CC1(C)CCOS1
product: C=CC1CCOSC1
reaction energy: -2 kcal/mol